[4+2] cycloaddition, calculated (gas phase, electronic energies; relative to separate molecules; machine-learned potential)

barrier, reaction energy in kcal/mol
C=C=COC.C=CC(=C)C>>C=C1CC=C(C)CC1OC  21.5 ± 0.4  -57.4 ± 0.4
C=C(Br)CCS.NC=C=C=C=O>>N[C@@H]1C#CC(=O)[C@@](Br)(CCS)C1  21.5 ± 0.8  -20.1 ± 0.9
C=C=CC(=C)C.c1c[nH]cn1>>C=C(C)/C=C1\C[C@@H]2C=N[C@H]1N2  26.3 ± 0.8  -14.9 ± 0.8
C=C=C.c1ccncc1>>C=C1C[C@@H]2C=C[C@H]1C=N2  30.2 ± 0.7  -17.3 ± 0.7
C=C=CO.Oc1ccccc1>>C=C1[C@@H]2C=C[C@@H](C(O)=C2)[C@H]1O  34.1 ± 0.6  -13.2 ± 0.5
C#N.C=C=Cc1ccc(OC)cc1>>C=C1C=C2C=CC(OC)=CC2C=N1  35.7 ± 0.9  -16.1 ± 0.9